Computed reactant, transition state and product (electronic energies, gas phase; ±0.6 kcal/mol)

CCC/C(=C\NC)NC → CCC/C(CNC)=N\C ([1,3] hydrogen shift)

Start (Å)
C -0.26 -0.82 2.86
C 0.23 -0.49 1.46
C -0.67 0.53 0.76
C -0.24 0.86 -0.64
C -0.44 0.03 -1.68
N -1.19 -1.15 -1.65
C -0.57 -2.29 -2.31
N 0.31 2.16 -0.83
C 1.52 2.44 -0.09
H -1.27 -1.23 2.83
H 0.38 -1.55 3.35
H -0.29 0.07 3.48
H 0.28 -1.40 0.85
H 1.25 -0.11 1.50
H -0.70 1.45 1.35
H -1.70 0.15 0.75
H -0.08 0.30 -2.67
H -1.47 -1.39 -0.71
H -0.39 -2.03 -3.35
H -1.25 -3.14 -2.29
H 0.38 -2.58 -1.86
H 0.45 2.33 -1.82
H 2.34 1.74 -0.32
H 1.85 3.45 -0.30
H 1.32 2.37 0.98

Saddle point (Å), 60 kcal/mol above the start
C 0.80 -1.18 2.61
C 0.91 -0.61 1.20
C -0.33 0.20 0.83
C -0.23 0.82 -0.53
C -0.65 0.30 -1.80
N -1.80 -0.52 -1.99
C -1.56 -1.96 -1.95
N 0.26 2.02 -0.78
C 1.30 2.63 0.04
H -0.07 -1.83 2.71
H 1.69 -1.76 2.87
H 0.71 -0.38 3.34
H 1.03 -1.42 0.48
H 1.79 0.02 1.12
H -0.50 0.98 1.59
H -1.21 -0.45 0.84
H 0.20 -0.02 -2.42
H -2.55 -0.24 -1.38
H -0.90 -2.22 -2.77
H -2.51 -2.49 -2.10
H -1.11 -2.31 -1.02
H -0.16 1.73 -1.99
H 2.28 2.23 -0.21
H 1.31 3.71 -0.13
H 1.11 2.44 1.10

Product (Å), -1 kcal/mol from the start
C 0.99 -1.49 2.20
C 1.11 -0.69 0.92
C -0.11 0.20 0.68
C 0.01 0.96 -0.62
C -0.46 0.26 -1.89
N -1.78 -0.34 -1.85
C -1.83 -1.75 -1.52
N 0.49 2.13 -0.78
C 1.03 2.88 0.34
H 0.10 -2.12 2.19
H 1.85 -2.14 2.36
H 0.91 -0.83 3.07
H 1.22 -1.37 0.07
H 2.01 -0.08 0.94
H -0.22 0.89 1.52
H -1.01 -0.41 0.66
H 0.26 -0.53 -2.13
H -2.40 0.20 -1.25
H -1.34 -2.31 -2.32
H -2.86 -2.08 -1.47
H -1.33 -2.03 -0.58
H -0.39 1.00 -2.68
H 2.06 3.16 0.09
H 0.47 3.80 0.44
H 1.04 2.36 1.30

Bond lengths, start to saddle to product (Å; atoms in order): N8–H22 1.01, 1.32, 2.38; C5–H22 2.47, 1.52, 1.09


C/N=C1\CC(SC)O1 → C=CSC.CN=C=O (retro-[2+2] cycloaddition)

Start (Å)
C -0.44 2.68 0.32
N -0.40 1.78 -0.82
C -0.61 0.58 -0.58
C -0.90 -0.36 0.57
C -0.90 -1.44 -0.52
S 0.28 -2.77 -0.47
C 1.80 -1.84 -0.21
O -0.62 -0.42 -1.53
H -0.65 2.18 1.27
H -1.20 3.44 0.15
H 0.52 3.19 0.41
H -1.86 -0.19 1.07
H -0.11 -0.44 1.31
H -1.87 -1.90 -0.71
H 1.85 -1.00 -0.90
H 2.62 -2.52 -0.42
H 1.89 -1.49 0.82

Saddle point (Å), 38 kcal/mol above the start
C -0.53 2.60 0.28
N -0.55 1.84 -0.93
C -0.55 0.57 -0.99
C -0.78 -0.30 0.41
C -0.91 -1.59 -0.20
S 0.26 -2.74 -0.44
C 1.77 -1.88 0.03
O -0.45 -0.21 -1.97
H -0.80 2.01 1.17
H -1.23 3.43 0.21
H 0.46 3.03 0.46
H -1.69 0.04 0.89
H 0.09 -0.18 1.05
H -1.89 -1.92 -0.53
H 1.84 -0.98 -0.57
H 2.58 -2.56 -0.20
H 1.77 -1.65 1.09

Product (Å), -9 kcal/mol from the start
C -1.99 1.17 -1.39
N -0.73 1.30 -2.07
C 0.40 0.94 -1.93
C 0.39 0.36 1.98
C -0.50 -0.44 1.38
S -0.18 -1.75 0.27
C 1.61 -1.79 0.27
O 1.54 0.67 -1.91
H -2.26 0.12 -1.29
H -2.75 1.68 -1.96
H -1.93 1.62 -0.40
H 0.04 1.13 2.65
H 1.45 0.29 1.82
H -1.56 -0.32 1.57
H 2.02 -0.88 -0.15
H 1.89 -2.63 -0.37
H 1.98 -1.96 1.28

Changing bonds at start, saddle and product (Å; atoms numbered as listed): C3–C4 1.52, 1.66, 3.95; C5–O8 1.46, 2.29, 4.03


C=C1SS1 → C=C=S=S (ring opening)

Start (Å)
C 0.62 -0.40 0.67
C -0.30 -0.02 -0.20
S -0.63 0.04 -1.91
S -1.86 0.71 -0.32
H 1.54 -0.85 0.34
H 0.45 -0.26 1.73

Saddle point (Å), 37 kcal/mol above the start
C 0.77 -0.41 0.65
C 0.04 -0.09 -0.38
S -0.80 0.23 -1.72
S -2.34 0.61 -0.41
H 1.45 -1.25 0.58
H 0.70 0.13 1.59

Product (Å), 17 kcal/mol from the start
C 0.96 -0.40 0.62
C 0.04 -0.05 -0.23
S -1.02 0.40 -1.33
S -2.86 0.38 -0.71
H 1.27 -1.44 0.71
H 1.44 0.33 1.26

Changing bonds at start, saddle and product (Å; atoms numbered as listed): C2–S4 1.73, 2.48, 2.97